Lowest calculated barriers found (gas phase, electronic energies; products apart; from a machine-learned potential, ±0.02 eV)

C[C@@]1(Br)CO[C@]1(C)S

| product | barrier (eV) | reaction energy (eV) | kind |
|---|---|---|---|
| CC(=S)C(C)(Br)CO | 1.56 | -0.52 |  |
| C/C(S)=C(\C)Br.C=O | 2.29 | 0.55 | retro-[2+2] cycloaddition |
| Br.CC1=COC1(C)S | 2.38 | 0.97 | loss of hydrogen bromide |
| C=C1OCC1(C)Br.S | 2.62 | 0.89 | loss of hydrogen sulfide |
| C=C(C)Br.CC(=O)S | 2.87 | -0.16 | retro-[2+2] cycloaddition |